Calculated reactions, lowest barriers found (gas phase, electronic energies; reactants and products apart; closed-shell steps only; machine-learned potential, ±0.7 kcal/mol)

Reactions of C=C1SC12CO2.CC1=C(C)OC1
  C=C1OC[C@]1(C)C[C@@H]1S[C@@]12CO2   ΔE -37.2 kcal/mol; activation energy 32.6 kcal/mol  (addition)
  C=C1OC[C@]1(C)C[C@H]1S[C@]12CO2   ΔE -37.5 kcal/mol; activation energy 33.6 kcal/mol  (addition)
  C=C1CO[C@]1(C)C[C@@H]1S[C@]12CO2   ΔE -33.7 kcal/mol; activation energy 33.9 kcal/mol  (addition)
  C=C1CO[C@]1(C)C[C@H]1S[C@@]12CO2   ΔE -33.2 kcal/mol; activation energy 34.3 kcal/mol  (addition)
  CC1=CO[C@]1(C)[C@]1(C)S[C@]12CO2   ΔE -37.1 kcal/mol; activation energy 34.9 kcal/mol  (addition)

---

Reactions of FC1C=NCC1.N#CC(N)=S
  N#CC(=N)S[C@H]1NCC[C@@H]1F   ΔE -8.7 kcal/mol; activation energy 6.8 kcal/mol  (addition)
  N=C(C(N)=S)[C@H]1N=CC[C@@H]1F   ΔE -21.9 kcal/mol; activation energy 32.4 kcal/mol  (addition)
  NC(=S)/C=N/[C@H]1N=CC[C@@H]1F   ΔE -15.4 kcal/mol; activation energy 34.5 kcal/mol  (addition)
  NC(=S)/C=N/N1C=C(F)CC1   ΔE 8.2 kcal/mol; activation energy 51.4 kcal/mol  (addition)

---

Reactions of CN(O)C1=CNO1.FC1(OCl)PS1
  CN(O)[C@]1(P2S[C@]2(F)OCl)CNO1   ΔE -31.6 kcal/mol; activation energy 29.9 kcal/mol  (addition)

---

Reactions of CC1(C)CCC(N)=C1F
  C.CC1=C(F)C(N)=CC1   ΔE 16.3 kcal/mol; activation energy 75.8 kcal/mol  (loss of methane)
  CC1(C)[C@H](F)[C@]2(N)C[C@H]12   ΔE 28.2 kcal/mol; activation energy 85.8 kcal/mol

---

Reactions of O[C@]1(Cl)CC[C@@H]1S
  Cl.O=C1CCC1S   ΔE 11.1 kcal/mol; activation energy 34.6 kcal/mol  (loss of hydrogen chloride)
  Cl.OC1=C(S)CC1   ΔE 20.8 kcal/mol; activation energy 43.5 kcal/mol  (loss of hydrogen chloride)
  CCC(O)(Cl)C=S   ΔE -3.0 kcal/mol; activation energy 66.3 kcal/mol
  OC(Cl)CCC=S   ΔE 1.0 kcal/mol; activation energy 68.9 kcal/mol
  O.SC1CC=C1Cl   ΔE 23.3 kcal/mol; activation energy 81.7 kcal/mol  (loss of water)

---

Reactions of S=C[C@]12C[C@H]1O2.SC#CC1=CC1
  S=C=C(C1=CC1)[C@@H](S)[C@]12C[C@H]1O2   ΔE -31.5 kcal/mol; activation energy 9.9 kcal/mol  (addition)
  SC#CC1([C@H](S)[C@]23C[C@H]2O3)C=C1   ΔE -17.6 kcal/mol; activation energy 23.2 kcal/mol  (addition)

---

Reactions of CC(OCF)OCBr
  CC=O.FCOCBr   ΔE 13.4 kcal/mol; activation energy 87.6 kcal/mol  (loss of acetaldehyde)

---

Reactions of C=N[C@H]1CCC[C@H](Cl)O1
  C=NC(Cl)CCCC=O   ΔE 7.9 kcal/mol; activation energy 42.5 kcal/mol
  C/N=C/CCCC(=O)Cl   ΔE -4.9 kcal/mol; activation energy 63.6 kcal/mol
  C=NC(O)CC/C=C\Cl   ΔE 17.1 kcal/mol; activation energy 86.1 kcal/mol
  C=NC(O)CC/C=C/Cl   ΔE 18.0 kcal/mol; activation energy 86.3 kcal/mol
  Cl[C@]12CCC[C@H](NC1)O2   ΔE -11.9 kcal/mol; activation energy 105.7 kcal/mol